Computed reactions, easiest found (gas phase, no zero-point energy; machine-learned potential, ±0.4 kcal/mol)

# C=CC/C=N\N
→ CC1CC=NN1: barrier 53.8 kcal/mol; ΔE -18.7 kcal/mol